Computed reactions and barriers (gas phase, electronic energies; relative to separate molecules; closed-shell steps only; ±0.8 kcal/mol)

reactant: ClC1CN1[OH:3].O=[C:1]1C(Cl)C[PH:2]1
product: O=[C:1]([C@H](Cl)C[PH2:2])[O:3]N1C[C@H]1Cl
bonds: broken C1–P2, O3–H4; formed C1–O3, P2–H4
reaction energy: -26.8 kcal/mol
barrier: 41.0 kcal/mol

reactant: ClC1CN1[OH:3].O=[C:1]1C(Cl)C[PH:2]1
product: O=[CH:1][C@H](Cl)C[PH:2][O:3]N1C[C@H]1Cl
bonds: broken C1–P2, O3–H4; formed C1–H4, P2–O3
reaction energy: -25.3 kcal/mol
barrier: 63.0 kcal/mol


reactant: C[P:3](C)[CH2:1]C(=O)C(c1ccc(N)cc1)[O-:2]
product: C[P:3](C)[O:2]C(C([O-])=[CH2:1])c1ccc(N)cc1
bonds: broken C1–P3; formed O2–P3
reaction energy: -3.1 kcal/mol
barrier: 22.2 kcal/mol